Computed barriers and reaction energies (gas phase, no zero-point energy; products apart; machine-learned potential, ±0.5 kcal/mol)

reactant: C1OO[C:1]12[N:2]=[N:3][O:4]2
product: C1OO[C:1]1=[O:4].[N:2]#[N:3]
bonds: broken C1–N2, N3–O4
barrier: 10.4 kcal/mol
reaction energy: -101.9 kcal/mol

reactant: C1OO[C:1]12N=N[O:2]2
product: C1OO/[C:1]1=N/N=[O:2]
bonds: broken C1–O2
barrier: 18.7 kcal/mol
reaction energy: -6.1 kcal/mol